Loss of acetylene, calculated (gas phase, electronic energies; products apart; closed-shell steps only; ±0.6 kcal/mol)

(barrier, reaction energy; kcal/mol)
C=CCC(=O)NC → C#C.C=C(O)NC: 83, 62
C=COC(=C)/C(C)=C(/C)O → C#C.CC(=O)/C(C)=C(/C)O: 66, 11
C=CC(Cl)=C=C=C=O → C#C.O=C=CC#CCl: 75, 42
C=CCC(=O)NCC1CC1 → C#C.C=C(O)NCC1CC1: 83, 61
C#CC(F)(C=C)CO → C#C.C=C=C(F)CO: 70, 40
C#CC(O)(NC)C(=C)N → C#C.C=C(N)C(=O)NC: 45, -6